Lowest calculated barriers found (gas phase, no zero-point energy; reactants and products apart; machine-learned potential, ±0.02 eV)

From C=[N+]=[N-].CC(=O)F
  CC1(F)CN=NO1   barrier 0.69 eV, reaction energy -0.02 eV  ([3+2] cycloaddition)
  CC1(F)N=NCO1   barrier 1.10 eV, reaction energy -0.62 eV  ([3+2] cycloaddition)
  CC(=O)CF.N#N   barrier 1.16 eV, reaction energy -2.32 eV
  CC(=O)C=[N+]=[N-].F   barrier 1.58 eV, reaction energy -0.17 eV
  C#[N+][N-]C(C)(O)F   barrier 1.96 eV, reaction energy +0.76 eV  (addition)
  CC(=O)/N=N\CF   barrier 2.21 eV, reaction energy +0.19 eV

* * *

From COCCC(=O)F.Cl
  COCCC(=O)Cl.F   barrier 1.22 eV, reaction energy +0.14 eV
  COCCC(O)(F)Cl   barrier 1.46 eV, reaction energy -0.06 eV  (addition)
  CCl.O=C(F)CCO   barrier 2.47 eV, reaction energy -0.22 eV